[1,3] hydrogen shift, calculated (electronic energies, gas phase; closed-shell steps only; ±0.6 kcal/mol)

reaction energy, barrier in kcal/mol
NOC1(S)C=NCN1>>NOC1([S-])C=NC[NH2+]1  12  29
N/C(S)=C(/O)CO>>[NH3+]/C([S-])=C(/O)CO  12  31
C[SiH2]C(C)(C)OC(N)=O>>C[SiH2]C(C)(C)OC(=N)O  22  53
C=C1NCC=NC1CO>>CC1=NCC=NC1CO  -9  59
Nc1occ(O)c1F>>NC1=C(F)C(=O)CO1  -13  60
C=CNC1(C)NCCC1=O>>C/C=N/C1(C)NCCC1=O  -4  65
CC/C(=C/O)C(C)=N>>C=C(N)/C(=C\O)CC  1  66
CO[C@]1(N)C=C(N)O[C@@H]1C>>CO[C@]1(N)CC(=N)O[C@@H]1C  -8  66
CN(O)C(=O)CO>>CN(O)/C(O)=C\O  27  68
CC(CC=O)OCBr>>CC(/C=C/O)OCBr  9  68
CP(/C=N/O)COC#CO>>CP(CN=O)COC#CO  15  74
C=C(C)C(CC)C(=O)CC>>C=C(C)C(CC)/C(O)=C/C  13  76
CC(=O)/C=C(\O)Cl>>CC(O)=C=C(O)Cl  39  76
CC(C(=O)Cl)C1(C)CC1>>C/C(=C(/O)Cl)C1(C)CC1  18  79
Nc1occ(O)c1F>>[NH2+]=C1OC=C([O-])C1F  29  81